Computed reactant, transition state and product (electronic energies, gas phase; from a machine-learned potential, ±0.6 kcal/mol)

COC(CN(C)C)OC → CO.CO/C=C/N(C)C (loss of methanol)

24
reactant, positions in Å
C -0.8 -0.3 -0.4
O -0.7 0.6 -1.5
C -0.7 1.9 -1.1
O -1.5 -1.4 -0.8
C -2.9 -1.1 -1.1
C 0.6 -0.9 0.0
N 1.4 0.2 0.6
C 1.1 0.5 1.9
C 2.8 -0.3 0.5
H -1.3 0.2 0.4
H 0.3 2.2 -0.5
H -1.5 2.2 -0.4
H -0.7 2.5 -2.0
H -3.4 -2.1 -1.4
H -3.4 -0.6 -0.3
H -2.9 -0.5 -2.0
H 1.0 -1.3 -0.9
H 0.4 -1.7 0.7
H 1.7 1.3 2.3
H 1.2 -0.4 2.6
H 0.1 0.8 2.0
H 3.1 -0.5 -0.5
H 3.0 -1.2 1.1
H 3.5 0.5 0.9

24
transition state, 67.0 kcal/mol above the reactant
C -0.9 -0.4 0.0
O -0.3 0.2 -1.9
C 0.0 1.6 -2.1
O -1.9 -1.2 -0.3
C -3.0 -0.7 -1.0
C 0.4 -0.8 0.3
N 1.2 0.1 1.1
C 0.9 -0.1 2.5
C 2.6 -0.0 0.8
H -1.2 0.7 0.2
H 1.0 1.8 -1.7
H -0.7 2.2 -1.5
H -0.1 1.8 -3.1
H -3.7 -1.5 -1.1
H -3.4 0.1 -0.4
H -2.6 -0.4 -2.0
H 0.5 -0.4 -1.0
H 0.5 -1.9 0.5
H 1.5 0.6 3.1
H 1.2 -1.1 2.9
H -0.1 0.0 2.8
H 2.7 0.2 -0.3
H 3.0 -1.0 1.0
H 3.1 0.7 1.4

24
product, +17.2 kcal/mol relative to the reactant
C -1.1 -0.5 0.3
O 0.1 0.2 -2.5
C 0.4 1.5 -2.4
O -2.0 -1.4 -0.2
C -2.9 -0.8 -1.1
C 0.1 -0.8 0.8
N 0.9 0.1 1.4
C 1.0 -0.0 2.8
C 2.3 0.0 0.9
H -1.4 0.6 0.3
H 1.5 1.7 -2.0
H -0.3 2.0 -1.7
H 0.3 2.0 -3.4
H -3.6 -1.6 -1.4
H -3.5 0.0 -0.6
H -2.4 -0.4 -2.0
H 0.2 -0.2 -1.6
H 0.4 -1.9 0.7
H 1.6 0.7 3.3
H 1.3 -1.0 3.1
H -0.1 0.1 3.2
H 2.3 0.2 -0.2
H 2.7 -0.9 1.1
H 2.9 0.8 1.3

Changing bonds at start, saddle and product (Å; atoms numbered as listed): C1–O2 1.41, 2.06, 3.15; C6–H17 1.09, 1.32, 2.48; O2–H17 2.58, 1.34, 0.96


NB1CCC1P(O)Cl → Cl.NB1CC/C1=P\O (loss of hydrogen chloride)

16
reactant, positions in Å
N 1.2 -0.1 2.0
B 0.3 -0.4 1.0
C -1.0 -1.3 0.8
C -0.9 -1.0 -0.7
C 0.3 0.0 -0.6
P -0.2 1.8 -0.8
O -0.1 1.8 -2.4
Cl 1.6 2.6 -0.3
H 2.0 0.5 1.9
H 1.1 -0.5 2.9
H -1.8 -0.9 1.3
H -0.9 -2.4 1.0
H -0.6 -1.8 -1.3
H -1.8 -0.5 -1.1
H 1.2 -0.2 -1.2
H -0.5 2.6 -2.8

16
transition state, 52.1 kcal/mol above the reactant
N 1.1 -0.0 2.0
B 0.2 -0.3 0.9
C -0.9 -1.3 0.5
C -0.6 -0.9 -1.0
C 0.2 0.3 -0.6
P -0.2 1.9 -0.8
O -1.5 1.8 -1.7
Cl 3.0 1.4 -0.2
H 1.9 0.6 1.8
H 1.2 -0.5 2.8
H -1.9 -1.0 0.8
H -0.7 -2.4 0.8
H 0.0 -1.7 -1.5
H -1.5 -0.7 -1.6
H 1.4 0.5 -0.6
H -1.9 2.7 -1.9

16
product, +33.0 kcal/mol relative to the reactant
N 0.7 0.2 2.3
B 0.0 -0.1 1.1
C -0.7 -1.5 0.7
C -0.8 -0.8 -0.8
C -0.3 0.5 -0.2
P -0.4 2.1 -0.8
O -1.0 2.0 -2.3
Cl 3.0 -0.0 -1.2
H 1.2 1.1 2.4
H 0.9 -0.4 3.1
H -1.7 -1.6 1.1
H -0.2 -2.4 0.7
H -0.0 -1.3 -1.4
H -1.7 -0.8 -1.2
H 1.9 0.5 -0.9
H -1.1 2.8 -2.7

Bond lengths, start to saddle to product (Å; atoms in order): C5–H15 1.09, 1.23, 2.27; P6–Cl8 2.09, 3.27, 4.04; Cl8–H15 2.97, 1.79, 1.29